Computed reactions and their energies (gas phase, electronic energies; relative to separate molecules; products apart, ions in contact; closed-shell steps only)

# CC=C=C(O)S.CSN1CC1S

| product | reaction energy (kcal/mol) | kind |
|---|---|---|
| CSN1C[C@]1(S)[C@H](C)/C=C(/O)S | -43 ± 1 | addition |


# C=C(C)N(C)P.COC(Cl)C#N

| product | reaction energy (kcal/mol) | kind |
|---|---|---|
| C=C(CC(=N)C(Cl)OC)N(C)P | -14 ± 1 | addition |
| COC=C=NC/C(C)=[N+](\C)P.[Cl-] | 27 ± 1 |  |


# C=C(N)OC.NC(CBr)N=O

| product | reaction energy (kcal/mol) | kind |
|---|---|---|
| COC(C)=[NH2+].N/C(CBr)=N/[O-] | -4 ± 1 | hydrogen transfer between molecules |
| CO[C@](C)(N)[C@@H](Br)[C@H](N)N=O | -22 ± 1 | addition |


# C=C(C#N)OCBr

| product | reaction energy (kcal/mol) | kind |
|---|---|---|
| C=[O+][C-](C#N)CBr | 40 ± 1 | [1,4] shift of a group |
| C=C=C=N.O=CBr | 40 ± 1 |  |
| C=C1[C]NC(Br)O1 | 26 ± 1 |  |
| C[C-](C#N)/[O+]=C/Br | 43 ± 2 | [1,4] hydrogen shift |
| C#CC#N.OCBr | 30 ± 1 |  |
| N=C1C=C1OCBr | 46 ± 1 |  |


# C1=C2POCC12.CSC(C)NN

| product | reaction energy (kcal/mol) | kind |
|---|---|---|
| CSC(C)[NH+](N)C1[C-]2POCC21 | -1 ± 1 | addition |


# C#CC(=C)C(O)(CC)CO

| product | reaction energy (kcal/mol) | kind |
|---|---|---|
| C#C/C(C)=C(/O)CC.C=O | 17 ± 1 | loss of formaldehyde |
| C#C/C(C)=C(/O)CO.C=C | 24 ± 1 | loss of ethylene |
| C=C1OCC(O)(CC)C1=C | -24 ± 1 |  |
| CCC1(O)COC=C=C1C | 16 ± 1 |  |


# CC1(N)C=CC=C1F

| product | reaction energy (kcal/mol) | kind |
|---|---|---|
| CC1(F)C=CC=C1N | -7 ± 1 | [1,5] shift of a group |
| CC1C=CC(F)=C1N | -5 ± 1 | [1,5] shift of a group |
| CC1=CC=CC1(N)F | -7 ± 1 | [1,5] shift of a group |
| CC1=C(F)C=CC1N | -1 ± 1 | [1,5] shift of a group |
| C=C1C=CC=C1F.N | 12 ± 1 | loss of ammonia |
| N[C@]12C[C@H]1C=C[C@@H]2F | 5 ± 1 |  |
| C=C/C=C(/F)C(C)=N | 7 ± 1 |  |


# O/N=C1\CNC=C1SO

| product | reaction energy (kcal/mol) | kind |
|---|---|---|
| [O-]NC1=C(SO)C=[NH+]C1 | 10 ± 1 | [1,2] hydrogen shift |
| O.O/N=C1\CN=CC1=S | 2 ± 1 | loss of water |
| C=[NH+][CH-]C(=C=NO)SO | 64 ± 1 | ring opening |
| ONC1=C(SO)C=NC1 | 9 ± 1 | [1,5] hydrogen shift |


# C=CC(C)C(F)(F)C(=C)O

| product | reaction energy (kcal/mol) | kind |
|---|---|---|
| C[C@H]1CC(=O)C(F)(F)[C@@H]1C | -26 ± 1 |  |
| CC1CCCC(=O)C1(F)F | -30 ± 1 |  |
| C=C1O[C@H](C)[C@@H](C)C1(F)F | -13 ± 1 |  |
| C=C1O[C@H](C)[C@H](C)C1(F)F | -13 ± 1 |  |
| C=C1OCCC(C)C1(F)F | -11 ± 1 |  |
| C=C/C(C)=C(\F)C(=C)O.F | 15 ± 1 | loss of hydrogen fluoride |
| C=C=CC.CC(O)=C(F)F | 45 ± 1 |  |


# C=C1CCC=N1.NNC(N)C=O

| product | reaction energy (kcal/mol) | kind |
|---|---|---|
| C=C1CCC(O/C=C(/N)NN)N1 | -10 ± 1 | addition |
| C=C1CC[C@H](N(N)[C@@H](N)C=O)N1 | -17 ± 1 | addition |
| C[C@]1(N(N)[C@H](N)C=O)CCC=N1 | -22 ± 1 | addition |
| NN[C@H](C=O)NC[C@H]1CCC=N1 | -11 ± 1 | addition |


# CCC(C)(C)C(=O)CN

| product | reaction energy (kcal/mol) | kind |
|---|---|---|
| CCC(C)(C)C1(O)CN1 | 21 ± 1 |  |
| C=N.CCC(C)(C)C=O | 27 ± 1 |  |


# CCCO/C(C=O)=C/CS

| product | reaction energy (kcal/mol) | kind |
|---|---|---|
| CCCO/C(=C/O)C1CS1 | 9 ± 1 |  |
| CCCOC(/C=C/S)=C/O | 9 ± 1 | [1,5] hydrogen shift |
| CCCOC1=CCSC1O | -11 ± 1 |  |
| CCC/[O+]=C(/C=O)CC[S-] | 40 ± 2 | [1,3] hydrogen shift |
| C=CC.O=CC(=O)CCS | 9 ± 1 | loss of propene |
| CCCO[C@H](C=O)[C@H]1CS1 | 3 ± 1 |  |